Loss of hydrogen, calculated barrier and reaction energy (gas phase, electronic energies; products apart; closed-shell steps only)

barrier, reaction energy in kJ/mol
NC/C(S)=C(/O)CS → NCC(=S)C(=O)CS.[H][H]: 263 ± 2, 116 ± 2
N#CCCOCO → N#CCCOC=O.[H][H]: 354 ± 2, 46 ± 2
COC[SiH3] → C1OC[SiH2]1.[H][H]: 361 ± 1, 135 ± 1
OCOCB(O)O → O=COCB(O)O.[H][H]: 377 ± 2, 47 ± 2
OCCCOCO → O=CCCOCO.[H][H]: 396 ± 1, 109 ± 1
OCCCOCCO → O=CCCOCCO.[H][H]: 404 ± 2, 95 ± 1